Computed reactions, easiest found (gas phase, no zero-point energy; products apart; machine-learned potential, ±0.03 eV)

**NC1(C(=S)Cl)NCOC1=O**

| product | barrier (eV) | reaction energy (eV) |
|---|---|---|
| NC1=NCOC1=O.S[C]Cl | 2.07 | 2.07 |
| O=C1OCN[C@]12N[C@]2(S)Cl | 2.56 | 0.77 |
| O[C@]12N[C@@]1(C(=S)Cl)NCO2 | 3.03 | 1.53 |
| NC(C=O)(NC=O)C(=S)Cl | 3.34 | 0.28 |